Loss of ethanol, calculated (gas phase, electronic energies; products apart; closed-shell steps only; ±0.03 eV)

reaction energy in eV
C=C/N=C(\CN)OCC>>C=C/N=C1\CN1.CCO  1.99
CCO[C@@H](C)NC(=O)[C@@H](C)O>>CCO.CCOC(C)N=C=O  0.97
CCOC(O)(Br)/C(O)=C(\C)O>>C/C(O)=C(/O)C(=O)Br.CCO  0.12
C/C=N/NCOCC>>C=N/N=C/C.CCO  0.50
CCC(C)(CCO)NO>>CC/C(C)=N/O.CCO  0.42
C=C(O)OC(C)(O)OCC>>C=C(O)OC(C)=O.CCO  0.09
CCO[C@@H](C)[C@](C)(S)CC>>C=CC(C)(S)CC.CCO  0.84